[R]c1ccc[nH]1 with phosphaethene (addition): calculated barriers against R (gas phase, electronic energies; relative to separate molecules; lowest routes found; from a machine-learned potential)

R = 4-chlorophenyl: C=P.Clc1ccc(-c2ccc[nH]2)cc1 → PCC1C=NC(c2ccc(Cl)cc2)=C1

| R | barrier (kJ/mol) | reaction energy (kJ/mol) |
|---|---|---|
| ethyl | 155 ± 3 | -39 ± 3 |
| methyl | 156 ± 3 | -38 ± 2 |
| carboxymethyl | 167 ± 3 | -30 ± 3 |
| tert-butyl | 151 ± 3 | -42 ± 3 |
| bromo | 156 ± 3 | -35 ± 2 |
| H | 163 ± 2 | -27 ± 2 |
| acetoxy | 162 ± 3 | -43 ± 3 |
| 4-chlorophenyl | 164 ± 4 | -36 ± 4 |